Loss of acetaldehyde: 6 computed examples (electronic energies, gas phase; products apart; closed-shell steps only; from a machine-learned potential, ±0.5 kcal/mol)

(barrier, reaction energy; kcal/mol)
C=COC(N)O → CC=O.NC=O: 25.3, -10.2
C=COC(N)O → CC=O.N=CO: 34.4, 0.5
CCN(/N=C/O)C(C)O → CC=O.CCN/N=C/O: 41.2, 16.4
CCO[C@@H]1C(Br)=N[C@H]1C → CC1C=C(Br)N1.CC=O: 58.0, 14.8
CC(=O)OCN(C)C[SiH3] → CC=O.CN(C=O)C[SiH3]: 65.2, 10.5
CC(=O)C1(O)CCCC1 → CC=O.OC1=CCCC1: 78.1, 28.1